Easiest computed reactions found for C#CCC(=O)O, by partner (gas phase, no zero-point energy; relative to separate molecules; ±0.5 kcal/mol)

| partner | products | barrier (kcal/mol) | reaction energy (kcal/mol) |
|---|---|---|---|
| methanethiol | C#CCC(O)(O)SC | 39 | 0 |
| methylamine | C#CCC(O)(O)NC | 34 | -3 |
| silane | C#CCC(O)O[SiH3] | 38 | -26 |
| hydrogen chloride | C#CCC(O)(O)Cl | 27 | 3 |
| phosphaethene | C#CCC(=O)OPC | 13 | -33 |
| formic acid | O=CO/C=C/CC(=O)O | 33 | -28 |
| imidazole | O=C(O)C=C=CC1CN=CN1 | 40 | -7 |
| hydrazoic acid | O=C(O)Cc1cnn[nH]1 | 21 | -68 |
| 2-methoxybutadiene | COC1=CCC=C(CC(=O)O)C1 | 26 | -62 |
| isoprene | CC1=CCC=C(CC(=O)O)C1 | 25 | -62 |